Lowest calculated barriers found (gas phase, no zero-point energy; reactants and products apart; closed-shell steps only; from a machine-learned potential)

C=NC(F)C(C)(C)S
  C/N=C/F.CC(C)=S   barrier 48.4 ± 0.6 kcal/mol   ΔE +18.5 ± 0.6 kcal/mol
C=CCC(C)/N=N/C(C)=N\C
  C=CCC(C)N/N=C(/C)N=C   barrier 30.3 ± 0.8 kcal/mol   ΔE -1.7 ± 0.8 kcal/mol  ([1,5] hydrogen shift)
  C=CC/C(C)=N/N/C(C)=N\C   barrier 68.6 ± 0.8 kcal/mol   ΔE -10.6 ± 0.8 kcal/mol  ([1,3] hydrogen shift)
  C=CCC(C)/N=N/[C-](C)[NH+]=C   barrier 71.7 ± 0.8 kcal/mol   ΔE +18.3 ± 0.8 kcal/mol  ([1,2] hydrogen shift)
  C#C.C/N=C(C)\N=N\C(C)C   barrier 120.8 ± 0.8 kcal/mol   ΔE +37.2 ± 0.8 kcal/mol  (loss of acetylene)
C=C(F)P1N=C(C)CC(C)=N1
  CC1=CC(C)=NP2N1C2(C)F   barrier 45.5 ± 0.8 kcal/mol   ΔE +7.9 ± 0.8 kcal/mol
  CC1=NP2N3[C@](C)(C1)C[C@@]32F   barrier 55.6 ± 0.8 kcal/mol   ΔE +15.4 ± 0.8 kcal/mol
  C=C1CC(C)=NP(C(=C)F)N1   barrier 68.8 ± 0.8 kcal/mol   ΔE +7.5 ± 0.8 kcal/mol  ([1,3] hydrogen shift)
  C=C1CC(C)=NP=N1.C=CF   barrier 69.8 ± 0.9 kcal/mol   ΔE +29.4 ± 0.8 kcal/mol
  C#CP1N=C(C)CC(C)=N1.F   barrier 73.8 ± 0.8 kcal/mol   ΔE +23.2 ± 0.8 kcal/mol  (loss of hydrogen fluoride)
  C#CF.CC1=NP=NC(C)C1   barrier 83.6 ± 0.8 kcal/mol   ΔE +63.6 ± 0.8 kcal/mol
C=COC.O=C(O)c1ccccc1
  CO[C@H]1C[C@@]2(C(=O)O)C=C[C@@H]1C=C2   barrier 41.5 ± 0.5 kcal/mol   ΔE +7.0 ± 0.5 kcal/mol  ([4+2] cycloaddition)
CS(=O)(=O)CC(=O)/N=C\[SiH3]
  CS(=O)(=O)CC1=NC[SiH2]O1   barrier 29.8 ± 0.7 kcal/mol   ΔE -42.2 ± 0.7 kcal/mol
  C=S(C)(=O)OC([SiH3])N=C=O   barrier 49.9 ± 0.7 kcal/mol   ΔE +39.5 ± 0.7 kcal/mol  ([3,3] sigmatropic shift)
  CS(=O)(O)=CC(=O)/N=C\[SiH3]   barrier 58.9 ± 0.7 kcal/mol   ΔE +29.1 ± 0.7 kcal/mol  ([1,3] hydrogen shift)
  C=S(=O)(O)CC(=O)/N=C\[SiH3]   barrier 64.4 ± 0.7 kcal/mol   ΔE +43.5 ± 0.7 kcal/mol  ([1,3] hydrogen shift)
  C=S1(=O)CC(O)(/N=C\[SiH3])O1   barrier 65.1 ± 0.8 kcal/mol   ΔE +59.2 ± 0.7 kcal/mol
CC(=O)Cc1cccc([N+](=O)[O-])c1
  CC(=O)Cc1cccc(ON=O)c1   barrier 65.6 ± 0.9 kcal/mol   ΔE +1.9 ± 0.9 kcal/mol  ([1,2] shift of a group)
CCCC(=O)/N=C\Cl
  Cl.[C-]#[N+]C(=O)CCC   barrier 42.2 ± 0.6 kcal/mol   ΔE +23.1 ± 0.6 kcal/mol  (loss of hydrogen chloride)
  C=CC.O=C=NCCl   barrier 50.4 ± 0.6 kcal/mol   ΔE +17.4 ± 0.6 kcal/mol  (loss of propene)
  CCC1O/C1=N/CCl   barrier 70.3 ± 0.6 kcal/mol   ΔE +35.0 ± 0.6 kcal/mol
  CC/C=C(O)/N=C\Cl   barrier 74.3 ± 0.6 kcal/mol   ΔE +16.0 ± 0.6 kcal/mol  ([1,3] hydrogen shift)
CC(=O)Cc1ccc(CCl)cc1
  C=C1C=CC(CCl)=CC1.C=C=O   barrier 80.9 ± 2.2 kcal/mol   ΔE +58.5 ± 0.8 kcal/mol  (loss of ketene)
  CC(=O)/C=C1\C=CC(CCl)=CC1   barrier 89.6 ± 0.8 kcal/mol   ΔE +27.7 ± 0.8 kcal/mol  ([1,3] hydrogen shift)